Calculated reaction path (gas phase, electronic energies; from a machine-learned potential, ±3 kJ/mol)

CC(=C=S)N1OCCC1=O → CC#CSOC1=NOCC1 ([3,3] sigmatropic shift)

17
reactant, positions in Å
C -0.872 2.454 -0.106
C 0.208 1.442 -0.328
C 1.338 1.702 -0.964
S 2.692 2.027 -1.647
N 0.008 0.150 0.198
O -1.068 -0.551 -0.448
C -1.063 -1.814 0.232
C 0.410 -2.129 0.404
C 1.014 -0.745 0.526
O 2.130 -0.438 0.870
H -1.041 2.591 0.961
H -1.803 2.121 -0.564
H -0.591 3.409 -0.544
H -1.608 -2.503 -0.404
H -1.563 -1.708 1.196
H 0.650 -2.732 1.274
H 0.832 -2.599 -0.484

17
transition state, 194 kJ/mol above the reactant
C -1.081 2.281 -0.757
C 0.258 1.710 -0.705
C 1.462 1.479 -0.922
S 2.887 0.793 -0.657
N -0.060 0.342 1.074
O -1.232 -0.325 0.780
C -0.961 -1.723 0.467
C 0.537 -1.803 0.285
C 0.966 -0.501 0.908
O 2.158 -0.146 1.122
H -1.271 2.900 0.118
H -1.835 1.499 -0.803
H -1.156 2.899 -1.652
H -1.544 -1.973 -0.414
H -1.304 -2.312 1.316
H 0.998 -2.654 0.774
H 0.851 -1.784 -0.761

17
product, 147 kJ/mol relative to the reactant
C -0.449 3.301 -1.717
C 0.479 2.292 -1.226
C 1.267 1.472 -0.805
S 2.327 0.329 -0.203
N -0.547 -0.351 1.858
O -1.570 -1.294 1.658
C -0.974 -2.483 1.094
C 0.284 -1.993 0.400
C 0.473 -0.740 1.200
O 1.627 -0.025 1.283
H -0.526 4.127 -1.012
H -1.439 2.877 -1.873
H -0.093 3.696 -2.667
H -1.711 -2.936 0.438
H -0.731 -3.165 1.911
H 1.126 -2.674 0.486
H 0.131 -1.752 -0.653

Changing bonds at start, saddle and product (Å; atoms numbered as listed): C2–N5 1.41, 2.27, 4.19; S4–O10 3.57, 2.14, 1.68